Easiest reactions found, calculated (gas phase, electronic energies; products apart; from a machine-learned potential, ±1.5 kJ/mol)

Reactions of COC(=O)CCC(C)=O
1. COC1(O)CC=C(C)O1; Ea = 208 kJ/mol, ΔE = +84 kJ/mol
2. C=C(O)CCC(=O)OC; Ea = 294 kJ/mol, ΔE = +46 kJ/mol  ([1,3] hydrogen shift)
3. COC(=O)C/C=C(/C)O; Ea = 316 kJ/mol, ΔE = +36 kJ/mol  ([1,3] hydrogen shift)
4. CO/C(O)=C\CC(C)=O; Ea = 319 kJ/mol, ΔE = +124 kJ/mol  ([1,3] hydrogen shift)
5. CC(=O)CC=C=O.CO; Ea = 330 kJ/mol, ΔE = +182 kJ/mol  (loss of methanol)
6. CO/C(O)=C/CC(C)=O; Ea = 336 kJ/mol, ΔE = +104 kJ/mol  ([1,3] hydrogen shift)
7. C=O.CC(=O)CC[C]O; Ea = 459 kJ/mol, ΔE = +370 kJ/mol  (loss of formaldehyde)